Loss of ketene: 10 computed examples (gas phase, no zero-point energy; products apart; closed-shell steps only)

reaction energy, barrier in eV
- C=CC(O)(C(C)=O)C(=O)CC → C=C/C(O)=C(\O)CC.C=C=O: +1.73 ± 0.02, 2.45 ± 0.02
- C=C(O)N(C)NON → C=C=O.CNNON: +0.83 ± 0.02, 1.84 ± 0.02
- C#COC(N)(F)C(C)C → C=C=O.CC(C)=C(N)F: -0.35 ± 0.03, 1.33 ± 0.03
- N=C(C=C=O)N=O → C=C=O.N#CN=O: +1.42 ± 0.02, 3.38 ± 0.09
- C#COC(N)(F)C(C)C → C=C=O.CC(C)C(=N)F: -0.80 ± 0.03, 0.79 ± 0.03
- C#CON(C)C=S → C=C=O.C=NC=S: -2.08 ± 0.02, 0.69 ± 0.02
- C=C(O)NC(N)CO → C=C=O.NC(N)CO: +0.68 ± 0.02, 1.94 ± 0.03
- C#COC(C)(CS)OP → C/C(=C/S)OP.C=C=O: -0.46 ± 0.03, 1.45 ± 0.03
- C#CON(C)C=S → C=C=O.CN=C=S: -3.00 ± 0.02, 0.81 ± 0.02
- C=COC(C)(P)/C=C/C → C=C=O.CC/C=C(/C)P: +0.13 ± 0.03, 1.95 ± 0.03